Isomers, calculated energies in kcal/mol (electronic energies, gas phase; best shapes found; from a machine-learned potential)

CC1CC(=O)CCN1C < CCN1CC(=O)CC1C < CC(C)N1CCC(=O)C1 < C[C@@H]1C[C@]2(O)CCN1C2
0.0, 1.3 ± 0.6, 2.4 ± 0.6, 7.4 ± 0.6

---

C[C@@H](Cl)[C@@H]1O[C@@H](CN)CC1=N < C[C@H](CN)O[C@H](C#N)[C@@H](C)Cl < C[C-](C[NH3+])O[C@H](C#N)[C@@H](C)Cl
0.0, 5.7 ± 0.8, 67.8 ± 0.8

---

C=C1CC(=[NH2+])C([O-])=C(O)C1 < C=C(C=O)CC(N)=C=CO < N=C1CC2=CO[C@@H]1[C@H](O)C2 < NC1=C2OC=C(C1)CC2O
0.0, 30.7 ± 0.7, 56.4 ± 0.7, 99.1 ± 0.7

---

CC1CCC(=C=O)C(=O)N1 < CC1CCC(=C=O)C(O)=N1 < CC(CCC=C=O)N=C=O
0.0, 10.4 ± 0.7, 17.8 ± 0.7

---

CC1=NNC(=O)C1C < CC1=NN=C(O)C1C < C=C1NN=C(O)C1C < CC1(C)C=C(O)N=N1 < CC1=CC(C)(O)N=N1 < CC1=C(C)C(O)N=N1 < C=C1N=N[C@@H](O)[C@H]1C
0.0, 14.7 ± 0.6, 22.8 ± 0.6, 25.6 ± 0.6, 29.5 ± 0.6, 30.3 ± 0.6, 33.6 ± 0.6

---

CC1=C(C(=O)F)OCC1 < C/C=C(\C)C(=O)C(=O)F < C=C/C(C)=C(\O)C(=O)F < CC1(C(=O)C(=O)F)CC1 < C[C@@]1(C(=O)C=O)C[C@@H]1F
0.0, 1.4 ± 0.6, 4.4 ± 0.6, 10.1 ± 0.6, 29.8 ± 0.6

---

N#C/C=N\S < [C-]#[N+]CN=S < S=NC1C=N1 < S1[C@@H]2[C@@H]3N1N23
0.0, 40.8 ± 2.0, 52.5 ± 2.0, 81.2 ± 2.0

---

CN1NCNC1F < C=NN(C)C(N)F < CNNC/N=C\F < C[N-]NC/[NH+]=C/F
0.0, 3.6 ± 0.5, 13.1 ± 0.5, 65.8 ± 2.1

---

C=C(C=S)OC < COC1=CSC1 < CO/C=C1\CS1 < C=[O+][C-]1CSC1
0.0, 3.1 ± 0.4, 12.0 ± 0.4, 51.2 ± 0.4

---

NC(=O)C/C=C/[SiH3] < C=C/C([SiH3])=C(\N)O < C=C/C([SiH3])=C(/N)O < NC1(O)CC=C1[SiH3] < N[C@@]12CC[C@]1([SiH3])O2
0.0, 16.2 ± 0.5, 16.4 ± 0.5, 31.1 ± 0.5, 42.9 ± 0.5